Loss of ethylene: 6 computed examples (electronic energies, gas phase; products apart; closed-shell steps only; from a machine-learned potential)

barrier, reaction energy in kcal/mol
CCO/C(OC)=C(\C)Br>>C=C.COC(=O)C(C)Br  36.6 ± 0.6  -10.4 ± 0.6
C=NP(CC)SNN>>C/N=P\SNN.C=C  48.0 ± 0.6  28.9 ± 0.6
CCC(C#CC#N)CN>>C=C.N#CC=C=CCN  61.2 ± 0.6  28.8 ± 0.7
CCCSSCC>>C=C.CCCSS  62.1 ± 0.5  27.4 ± 0.5
CCC(Cl)(CCl)C(=O)F>>C=C.O/C(F)=C(/Cl)CCl  68.8 ± 0.6  51.5 ± 0.6
C=CNC(C)C>>C=C.CC(C)=N  80.5 ± 2.0  15.5 ± 0.4